Isomers by computed energy, kcal/mol (electronic energies, gas phase; best shapes found; machine-learned potential)

isomer,energy
B/C=C(\C)C(C)=S,0.0
B[C@@H]1C[C@@H]1C(C)=S,8.4 ± 0.5
BC1C/C1=C(\C)S,19.8 ± 0.5
B=CC/C=C(\C)S,26.1 ± 0.5

---

isomer,energy
C=CC#CC=O,0.0
CC=C=C=C=O,2.3 ± 0.3
C=C=C=C=CO,23.9 ± 0.3
OC=C=C1C=C1,45.1 ± 0.2
C1=C=COCC=1,51.5 ± 0.2

---

isomer,energy
CCC/C=C\C(=O)C(C)O,0.0
C=C/C=C(\OCC)C(C)O,20.9 ± 0.4
CCO[C@@]1([C@@H](C)O)C=CC1,30.2 ± 0.4
C=CC[C@@]1(OCC)O[C@H]1C,30.9 ± 0.4
C/C=C\[C@@]1(OCC)C[C@@H]1O,34.4 ± 0.4
C/C=C\[C-](/[O+]=C/C)C(C)O,63.5 ± 0.4

---

isomer,energy
C[C@@H]([C@@H](C)O)[C@H]1CC=NO1,0.0
C/C(O)=C(\C)C1CCNO1,10.1 ± 0.7
C/C(=C\C/C=N/O)C(C)O,13.8 ± 0.7
C=C[C@@](C)(ON=C)[C@@H](C)O,21.6 ± 0.7
C=C[C@@](C)(ON=C)[C@H](C)O,24.5 ± 0.7
C/C(=C\CCN=O)C(C)O,28.2 ± 0.7

---

isomer,energy
C[C@@H]1CCO[C@]1(Cl)C=C=N,0.0
CC(CCCl)C(=O)C#CN,8.1 ± 0.7
CC(CC=O)C(Cl)=C=CN,12.2 ± 0.7
C[C@@H]1CCO[C@]1(Cl)C#CN,15.0 ± 0.7
C=CCCOC(Cl)=C=CN,33.6 ± 0.7

---

isomer,energy
CCC(C=N)(NO)C(C)=S,0.0
CCC(CN)(N=O)C(C)=S,10.0 ± 0.7
CC[C@@]1(N=O)CN[C@]1(C)S,16.7 ± 0.7
C=C([S-])C(CC)(CN)[NH+]=O,32.6 ± 2.1